Computed reactant, transition state and product (gas phase, electronic energies; ±0.4 kcal/mol)

CSCC(O)S → CSCC=S.O (loss of water)

Reactant (Å):
C 1.12 -0.83 1.64
S -0.12 -1.53 0.54
C 0.15 -0.59 -0.98
C -0.67 0.69 -1.09
O -2.02 0.46 -0.82
S 0.06 1.98 -0.02
H 0.91 0.21 1.87
H 1.06 -1.42 2.56
H 2.11 -0.94 1.21
H 1.22 -0.39 -1.11
H -0.17 -1.25 -1.79
H -0.62 1.06 -2.11
H -2.06 -0.00 0.03
H -0.80 2.93 -0.39

Transition state (Å), 38.6 kcal/mol above it:
C 0.97 -0.70 1.68
S -0.19 -1.43 0.50
C 0.23 -0.60 -1.04
C -0.39 0.79 -1.21
O -1.79 0.80 -0.61
S 0.28 2.17 -0.29
H 0.80 0.37 1.77
H 0.79 -1.20 2.63
H 1.98 -0.89 1.35
H 1.31 -0.52 -1.14
H -0.15 -1.26 -1.82
H -0.55 1.01 -2.27
H -1.75 0.08 0.06
H -1.39 1.74 -0.06

Product (Å), at 7.7 kcal/mol:
C 1.08 -0.47 1.64
S -0.04 -1.19 0.43
C 0.64 -0.48 -1.10
C 0.43 0.99 -1.13
O -2.75 0.50 -0.54
S 1.61 2.08 -0.94
H 1.04 0.61 1.62
H 0.74 -0.83 2.61
H 2.10 -0.81 1.46
H 1.69 -0.74 -1.18
H 0.08 -0.97 -1.90
H -0.61 1.31 -1.23
H -2.20 -0.02 0.05
H -3.65 0.37 -0.23

Changing bonds at start, saddle and product (Å; atoms numbered as listed): C4–O5 1.39, 1.53, 3.27; S6–H14 1.34, 1.74, 5.57; O5–H14 2.78, 1.16, 0.96